Easiest reactions found, calculated (electronic energies, gas phase; reactants and products apart; closed-shell steps only)

# CC/C(C)=C(/F)C1=CC1
  C/C=C(/C)C(F)=C1CC1   barrier 1.70 ± 0.03 eV, reaction energy -0.53 ± 0.03 eV  ([1,5] hydrogen shift)
  C=C(C)/C(F)=C1/CC1C   barrier 2.99 ± 0.03 eV, reaction energy -0.68 ± 0.03 eV  ([1,5] shift of a group)
  CC[C@@]1(C)C(F)=C2C[C@H]21   barrier 3.08 ± 0.03 eV, reaction energy 1.13 ± 0.03 eV  (ring closure (ring of 4))

# CC(F)(CCCl)ON
  C=C(CCCl)ON.F   barrier 2.17 ± 0.02 eV, reaction energy 0.93 ± 0.02 eV  (loss of hydrogen fluoride)
  C=CC(C)(F)ON.Cl   barrier 2.72 ± 0.02 eV, reaction energy 0.91 ± 0.02 eV  (loss of hydrogen chloride)
  C/C(F)=C\CCl.NO   barrier 3.12 ± 0.02 eV, reaction energy 1.16 ± 0.02 eV
  C=C(F)CCCl.NO   barrier 3.19 ± 0.02 eV, reaction energy 1.29 ± 0.02 eV

# C=CCP(C)N.S=CCl
  C=CCC(Cl)SP(C)N   barrier 1.13 ± 0.03 eV, reaction energy -1.57 ± 0.03 eV
  CP(N)CC(C=S)CCl   barrier 1.59 ± 0.03 eV, reaction energy -1.05 ± 0.03 eV

# N#CC1=CC1Br.OC/N=C\S
  N=C(C1=CC1Br)N(C=S)CO   barrier 1.32 ± 0.03 eV, reaction energy -1.09 ± 0.03 eV  (addition)
  N=C=C1[C@@H](Br)[C@@H]1OC/N=C\S   barrier 1.79 ± 0.03 eV, reaction energy -0.15 ± 0.03 eV  (addition)
  N=C(OC/N=C\S)C1=CC1Br   barrier 2.31 ± 0.03 eV, reaction energy -0.62 ± 0.03 eV  (addition)

# NC/C(F)=C(\O)NO
  C=C(F)C(=O)NO.N   barrier 0.95 ± 0.02 eV, reaction energy -0.33 ± 0.02 eV  (loss of ammonia)
  N/C=C(\F)C(=O)NO.[H][H]   barrier 2.34 ± 0.02 eV, reaction energy 0.26 ± 0.02 eV  (loss of hydrogen)
  NCC(F)=C=NO.O   barrier 3.20 ± 0.02 eV, reaction energy 1.11 ± 0.02 eV  (loss of water)

# CPC1C=C(N)C1
  C=C(N)/C=C/PC   barrier 1.41 ± 0.02 eV, reaction energy -0.42 ± 0.02 eV  (ring opening)
  C=C(N)/C=C\PC   barrier 1.48 ± 0.02 eV, reaction energy -0.33 ± 0.02 eV  (ring opening)
  C=P.NC1C=CC1   barrier 2.52 ± 0.02 eV, reaction energy 1.61 ± 0.02 eV
  CP.NC1=CC=C1   barrier 3.49 ± 0.09 eV, reaction energy 2.74 ± 0.02 eV
  CPC(C)C=C=N   barrier 4.03 ± 0.02 eV, reaction energy 0.01 ± 0.02 eV

# B[C@@]1(OC)N[C@H]1C
  [BH3-][N+]1=C(OC)C1C   barrier 2.22 ± 0.02 eV, reaction energy 0.32 ± 0.02 eV

# NCSC1(O)C=NC(N)=C1O
  NCSC1=C(O)C(N)=NC1O   barrier 1.55 ± 0.03 eV, reaction energy -0.96 ± 0.03 eV  ([1,5] shift of a group)
  NCSC1=CN=C(N)C1(O)O   barrier 2.43 ± 0.03 eV, reaction energy -0.83 ± 0.03 eV  ([1,5] shift of a group)
  NCSC1(O)CN=C(N)C1=O   barrier 3.45 ± 0.03 eV, reaction energy -0.98 ± 0.03 eV  ([1,5] hydrogen shift)